Computed reactions, easiest found (electronic energies, gas phase; from a machine-learned potential, ±0.6 kcal/mol)

# N[C@@]12OC[SiH2]S[C@H]1O2
* NC1(C=O)OC[SiH2]S1, activation energy 10.3 kcal/mol; ΔE -39.9 kcal/mol